[R]C=C=O with ammonium (hydrogen transfer between molecules): computed barriers against R (electronic energies, gas phase; relative to the pair in contact; products in contact; lowest routes found; ±2 kJ/mol)

R = hydroxy: O=C=CO.[NH4+] → N.[O+]#CCO

barrier relative to R = H, reaction energy (kJ/mol)
- allyl  -10  -7
- oxiranyl  -2  6
- H  0  17
- silyl  2  18
- methoxymethyl  15  14
- chloro  16  37
- 4-methoxyphenyl  22  28
- benzyl  23  30
- dihydroxyboryl  26  42
- dimethylphosphino  29  38
- trifluoromethoxy  32  49
- hydroxy  33  47
- amino  38  44
(R = H: 24 kJ/mol)